Computed activation energies (gas phase, no zero-point energy; relative to separate molecules; ±0.7 kcal/mol)

Reactions of C=C1CC(=C)[C@H](S)N[C@H]1C
→ C=C1CC(=C)[C@H]([S-])[NH2+][C@H]1C: barrier 36.8 kcal/mol  ([1,3] hydrogen shift)
→ C=CCC(=C)C(C)NC=S: barrier 71.2 kcal/mol

Reactions of C=CC(=C)OC.N=CC(N)=O
→ COC1=CCC(C(N)=O)NC1: barrier 32.7 kcal/mol  ([4+2] cycloaddition)
→ COC1=CCOC(N)(C=N)C1: barrier 38.3 kcal/mol  ([4+2] cycloaddition)
→ COC1=CCC(N)(C=N)OC1: barrier 45.4 kcal/mol  ([4+2] cycloaddition)
→ C/C=C(\CNC(=O)C=N)OC: barrier 60.7 kcal/mol  (addition)
→ C=CC(C/N=C/C(N)=O)OC: barrier 82.5 kcal/mol  (addition)

Reactions of CBC.CS(=O)(=O)C=N
→ C#N.C[BH-](C)O[S+](C)O: barrier 20.6 kcal/mol
→ CB(C)OS(C)(=O)=CN: barrier 21.5 kcal/mol  (addition)
→ CB(C)O[SH](C)(=O)C=N: barrier 24.9 kcal/mol  (addition)
→ C[BH-]1C[NH+]1C=S(C)(=O)O: barrier 75.5 kcal/mol
→ C[BH-]1CNC1S(C)(=O)=[OH+]: barrier 77.2 kcal/mol